C=NCBr with 6 partners: lowest calculated barriers found (gas phase, no zero-point energy; reactants and products apart; machine-learned potential, ±2 kJ/mol)

- phosphaethene → CPC/N=C/Br (barrier 74 kJ/mol, reaction energy -122 kJ/mol)
- vinyl alcohol → O=CCCNCBr (barrier 83 kJ/mol, reaction energy -123 kJ/mol)
- methylborane → C=NC.CBBr (barrier 90 kJ/mol, reaction energy -137 kJ/mol)
- isoprene → CC1=CCN(CBr)CC1 (barrier 109 kJ/mol, reaction energy -167 kJ/mol)
- 1-methoxybutadiene → COC1C=CCN(CBr)C1 (barrier 115 kJ/mol, reaction energy -149 kJ/mol)
- pyrrole → BrCN1C[C@H]2C=C[C@@H]1N2 (barrier 116 kJ/mol, reaction energy +9 kJ/mol)